Computed reactions, easiest found (gas phase, no zero-point energy; reactants and products apart; closed-shell steps only)

Reactant: B/C=C(\S)C#CC1=C(C)C1
Product: CC1=C(C#CC23C[BH-]2[SH+]3)C1
Barrier: 53.8 ± 0.7 kcal/mol
Reaction energy: +10.2 ± 0.7 kcal/mol

Reactant: B/C=C(\S)C#CC1=C(C)C1
Product: B/C=C(\S)C=C=C1CC1=C
Barrier: 53.9 ± 0.7 kcal/mol
Reaction energy: -2.4 ± 0.7 kcal/mol

* * *

Reactant: C=C(C)[C@H](F)[C@@](C)(N)OC
Product: C=C(C)C(F)C(C)=N.CO
Barrier: 56.6 ± 0.7 kcal/mol
Reaction energy: +13.2 ± 0.7 kcal/mol

Reactant: C=C(C)[C@H](F)[C@@](C)(N)OC
Product: C=C(N)OC.CC(C)=CF
Barrier: 63.1 ± 0.7 kcal/mol
Reaction energy: +18.9 ± 0.7 kcal/mol

Reactant: C=C(C)[C@H](F)[C@@](C)(N)OC
Product: CO[C@]1(C)NC(C)(C)[C@@H]1F
Barrier: 74.5 ± 0.7 kcal/mol
Reaction energy: +4.7 ± 0.7 kcal/mol

* * *

Reactant: CSB1CCC12CO2
Product: CSB1CCC1C=O
Barrier: 53.9 ± 2.1 kcal/mol
Reaction energy: -25.5 ± 0.6 kcal/mol

Reactant: CSB1CCC12CO2
Product: CSB1CC=C1CO
Barrier: 62.2 ± 0.6 kcal/mol
Reaction energy: -13.5 ± 0.6 kcal/mol

Reactant: CSB1CCC12CO2
Product: CS/B=C/CC1CO1
Barrier: 65.7 ± 0.6 kcal/mol
Reaction energy: +20.2 ± 0.6 kcal/mol

Reactant: CSB1CCC12CO2
Product: C=CB(SC)C1CO1
Barrier: 68.2 ± 0.6 kcal/mol
Reaction energy: -5.0 ± 0.6 kcal/mol

* * *

Reactant: BP1CPC(CC=C)=C=C1C
Product: BP1CP[C@]23C[C@H]2CC3=C1C
Barrier: 23.2 ± 0.8 kcal/mol
Reaction energy: -14.5 ± 0.8 kcal/mol

Reactant: BP1CPC(CC=C)=C=C1C
Product: BP1CP2CCCC2=C=C1C
Barrier: 77.7 ± 0.8 kcal/mol
Reaction energy: -23.4 ± 0.8 kcal/mol

* * *

Reactant: CC(Br)CON.O=C1[C@H]2[C@H](S)[C@@H]12
Product: C[C@H](Br)CON[C@@]1(O)[C@H]2[C@H](S)[C@H]21
Barrier: 30.5 ± 0.8 kcal/mol
Reaction energy: -11.0 ± 0.8 kcal/mol

* * *

Reactant: N=C(Br)C1=CC2CCN2O1
Product: N=C(Br)C(=O)[C@H]1[C@H]2CCN12
Barrier: 39.2 ± 2.1 kcal/mol
Reaction energy: -12.5 ± 0.7 kcal/mol

Reactant: N=C(Br)C1=CC2CCN2O1
Product: N=C(Br)C(=O)/C=C\N1CC1
Barrier: 48.6 ± 0.7 kcal/mol
Reaction energy: -18.1 ± 0.7 kcal/mol

Reactant: N=C(Br)C1=CC2CCN2O1
Product: N=C(Br)C(=O)CC1CC=N1
Barrier: 52.2 ± 0.8 kcal/mol
Reaction energy: -31.1 ± 0.7 kcal/mol